Isomers, calculated energies in eV (gas phase, electronic energies; best shapes found)

FC1CC2=C1SC=C2  0.00
C=CC(=C=S)/C=C/F  0.86 ± 0.02
C=C1CC(F)C1=C=S  1.03 ± 0.03
C=C=C1CC(F)C1=S  1.41 ± 0.02
C=C=C1CC(F)=C1S  1.64 ± 0.02
C=C1SC2=C1CC2F  2.26 ± 0.03

---

C[C@@H]1C[C@](O)(Br)C1  0.00
C=C(CO)C(C)Br  0.05 ± 0.02
C=C(Br)C(C)CO  0.07 ± 0.02
C[C@H]1C[C@]1(Br)CO  0.33 ± 0.02

---

CC(=O)CC(C)S  0.00
CC(C=O)CCS  0.34 ± 0.02
C[C@@H](C=S)[C@H](C)O  0.69 ± 0.02
CC(O)CCC=S  0.74 ± 0.02
C/C=C\CC(O)S  0.75 ± 0.02
C[C@H](O)[C@H]1C[C@@H]1S  1.02 ± 0.02

---

C[C@]1(CCO)C[C@@H](N)ON1  0.00
CC(CC=N)(CCO)NO  0.48 ± 0.03
C=C(CCO)CC(N)ON  0.77 ± 0.03

---

COC1CCC1=O  0.00
C=C1OCC1OC  0.79 ± 0.01
C#CC(CO)OC  1.06 ± 0.01

---

C#CC1CC(=O)S1  0.00
O=C1C=C2SC2C1  0.34 ± 0.02
C#CC(S)C=C=O  0.88 ± 0.02
C#CC1C=C(O)S1  1.06 ± 0.02

---

C=C(C)C(=N)C=O  0.00
C=C(C)C1=CON1  2.45 ± 0.02
C=C(C)C1[C]ON1  4.17 ± 0.02

---

CCC1(C)NSC(=O)N1N  0.00
C[C@]12CC[C@](O)(SN1)N2N  0.79 ± 0.03
CCC(C)(NS)N1NC1=O  1.84 ± 0.03

---

C=C1CC(C)CC1(C)C  0.00
C[C@@H]1C[C@]2(C)C[C@]2(C)C1  0.33 ± 0.02
C=CCC(C)(C)C(=C)C  0.83 ± 0.02

---

COC=C=CBO[SiH3]  0.00
B=C1C[SiH2]OC1OC  1.24 ± 0.02
COC(O[SiH3])C1=CB1  1.41 ± 0.02
B=C1CCOC1O[SiH3]  1.49 ± 0.02